Lowest calculated barriers found (electronic energies, gas phase; products apart; closed-shell steps only)

N#CCC(=O)C[C@@H](O)[C@@H]1CO1
→ C=C(O)CC#N.O=CC1CO1: barrier 39.2 ± 0.8 kcal/mol, ΔE +26.2 ± 0.8 kcal/mol
→ N#CCC(=O)/C=C/C1CO1.O: barrier 56.8 ± 0.8 kcal/mol, ΔE +13.4 ± 0.8 kcal/mol  (loss of water)
→ N#C/C=C(/O)C[C@@H](O)[C@@H]1CO1: barrier 61.5 ± 0.8 kcal/mol, ΔE -0.2 ± 0.8 kcal/mol  ([1,3] hydrogen shift)
→ CC(=O)C(O)CC(=O)CC#N: barrier 63.7 ± 2.2 kcal/mol, ΔE -29.4 ± 0.8 kcal/mol
→ N#CC/C(O)=C/[C@@H](O)[C@@H]1CO1: barrier 70.5 ± 0.8 kcal/mol, ΔE +6.9 ± 0.8 kcal/mol  ([1,3] hydrogen shift)
→ N#CCC(=O)C/C(O)=C/CO: barrier 70.7 ± 0.8 kcal/mol, ΔE -16.0 ± 0.8 kcal/mol
→ N#CCC(=O)C/C=C1/CO1.O: barrier 83.4 ± 0.8 kcal/mol, ΔE +21.9 ± 0.8 kcal/mol  (loss of water)
→ C[C@@H](O)[C@@H]1CO1.N#CC=C=O: barrier 88.4 ± 0.8 kcal/mol, ΔE +26.3 ± 0.8 kcal/mol
COC1=C[C@@H]2[C@H]1[C@]2(C)N
→ COC1=CC(C(C)=N)C1: barrier 28.2 ± 0.6 kcal/mol, ΔE -24.2 ± 0.6 kcal/mol
→ CO[C@@H]1C=C[C@H]1C(C)=N: barrier 59.8 ± 0.7 kcal/mol, ΔE -16.3 ± 0.6 kcal/mol
C/C(F)=C(/C)C(N)F
→ C/C(F)=C(/C)C=N.F: barrier 39.2 ± 0.6 kcal/mol, ΔE +11.0 ± 0.6 kcal/mol  (loss of hydrogen fluoride)
→ C/C(=C/N)C(C)(F)F: barrier 52.0 ± 0.6 kcal/mol, ΔE -5.7 ± 0.6 kcal/mol  ([1,3] shift of a group)
→ C=C(F)/C(C)=C/F.N: barrier 61.7 ± 0.6 kcal/mol, ΔE +21.6 ± 0.6 kcal/mol  (loss of ammonia)
→ C[C@@H](F)[C@]1(C)N[C@@H]1F: barrier 76.8 ± 0.6 kcal/mol, ΔE +15.8 ± 0.6 kcal/mol
→ C/C(=C\F)C(C)(N)F: barrier 79.4 ± 0.6 kcal/mol, ΔE -0.5 ± 0.6 kcal/mol  ([1,3] shift of a group)
→ C[C@@H](F)[C@]1(C)N[C@H]1F: barrier 84.9 ± 0.6 kcal/mol, ΔE +14.9 ± 0.6 kcal/mol
C=C(CCl)C(C)=O
→ CC1(O)C/C1=C\Cl: barrier 62.5 ± 2.1 kcal/mol, ΔE +34.5 ± 0.5 kcal/mol
→ C=C(O)C(=C)CCl: barrier 69.5 ± 0.5 kcal/mol, ΔE +11.5 ± 0.5 kcal/mol  ([1,3] hydrogen shift)
N#CCC(=O)CCO
→ C=C(O)CC#N.C=O: barrier 43.3 ± 0.6 kcal/mol, ΔE +29.8 ± 0.6 kcal/mol  (loss of formaldehyde)
→ N=C=CC(=O)CCO: barrier 58.0 ± 0.6 kcal/mol, ΔE +18.3 ± 0.6 kcal/mol
→ C=CC(=O)CC#N.O: barrier 63.1 ± 0.6 kcal/mol, ΔE +13.6 ± 0.6 kcal/mol  (loss of water)
→ N#C/C=C(/O)CCO: barrier 63.8 ± 0.6 kcal/mol, ΔE +2.6 ± 0.6 kcal/mol  ([1,3] hydrogen shift)
→ N#CC/C(O)=C\CO: barrier 71.4 ± 0.6 kcal/mol, ΔE +12.3 ± 0.6 kcal/mol  ([1,3] hydrogen shift)
→ C=C=N.O=C=CCO: barrier 77.6 ± 0.6 kcal/mol, ΔE +53.8 ± 0.6 kcal/mol
→ C=O.CC(=O)CC#N: barrier 94.8 ± 0.6 kcal/mol, ΔE +19.7 ± 0.6 kcal/mol  (loss of formaldehyde)
C=C(O)NC(F)/N=C(/C)O
→ CC(O)(CC(=N)O)/N=C\F: barrier 34.5 ± 0.7 kcal/mol, ΔE -0.1 ± 0.7 kcal/mol  ([3,3] sigmatropic shift)
→ CC(O)(CC(=N)O)/N=C/F: barrier 39.5 ± 0.7 kcal/mol, ΔE -4.9 ± 0.7 kcal/mol  ([3,3] sigmatropic shift)
→ C=C(O)/N=C/F.CC(=N)O: barrier 53.5 ± 0.7 kcal/mol, ΔE +18.1 ± 0.7 kcal/mol
→ C/C(O)=N/C(F)/N=C(/C)O: barrier 54.8 ± 0.7 kcal/mol, ΔE -13.7 ± 0.7 kcal/mol  ([1,3] hydrogen shift)
→ C=C(O)/N=C\F.CC(=N)O: barrier 60.9 ± 0.7 kcal/mol, ΔE +20.2 ± 0.7 kcal/mol
→ C=C=NC(F)/N=C(/C)O.O: barrier 64.3 ± 0.7 kcal/mol, ΔE +25.1 ± 0.7 kcal/mol  (loss of water)